Easiest reactions found, calculated (gas phase, no zero-point energy; reactants and products apart; closed-shell steps only)

reaction, barrier, reaction energy (kJ/mol)
C=CP(C)C=S.FC1(F)ONP1 >> CC(P(C)C=S)P1NOC1(F)F  112 ± 4  -134 ± 4
CC(CC(N)=O)CN(C)C >> CC(CC(=N)O)CN(C)C  197 ± 3  56 ± 3
CC(CC(N)=O)CN(C)C >> C=C(C)CC(N)=O.CNC  298 ± 3  89 ± 3
CC(CC(N)=O)CN(C)C >> CC(C)CN(C)C.N=C=O  368 ± 3  80 ± 3
CC(CC(N)=O)CN(C)C >> C.CN(C)C/C=C/C(N)=O  404 ± 9  95 ± 3
C=CCOB(C)N >> CB1NC(C)CO1  283 ± 2  -55 ± 2
C=CCOB(C)N >> C=CC=O.CBN  287 ± 2  185 ± 2
C=CCOB(C)N >> CB1NCCCO1  290 ± 2  -62 ± 2
C=CCOB(C)N >> CB(N)OC1CC1  346 ± 9  23 ± 2
C=CCOB(C)N >> C=C=C.CB(N)O  347 ± 2  92 ± 2
C=CCOB(C)N >> CC1COB(N)C1  371 ± 2  -76 ± 2
C#C/C(Cl)=C\C.C/C(=C\O)CN >> C/C=C(Cl)\C=C\C(C)(C=O)CN  119 ± 4  -201 ± 4
O=C1CC2C(=S)N12 >> O=C1CC2SC2=N1  37 ± 2  -31 ± 2
O=C1CC2C(=S)N12 >> O=C1CC2N=C2S1  129 ± 2  -9 ± 2
C[C@]1(F)[C@H]2CO[C@]21O >> C[C@@]1(F)C(=O)[C@@H]1CO  205 ± 2  -7 ± 2
C[C@]1(F)[C@H]2CO[C@]21O >> C[C@H](F)[C@H]1COC1=O  236 ± 3  -186 ± 2
C[C@]1(F)[C@H]2CO[C@]21O >> CC1(F)CCOC1=O  249 ± 2  -243 ± 2
C#CC12CN1C2.C=C1C(=C)C1N >> NC1C2=C1CC(C13CN1C3)=CC2  100 ± 4  -222 ± 4
C#CC12CN1C2.C=C1C(=C)C1N >> C#C[C@]12CN1[C@@H]2CC1=C(C)[C@@H]1N  240 ± 4  -127 ± 4
CC[SiH2]C#N >> [C-]#[N+][SiH2]CC  115 ± 1  17 ± 1
CC[SiH2]C#N >> C=C.N=C=[SiH2]  355 ± 1  337 ± 2
CC[SiH2]C#N >> C#N.C1C[SiH2]1  379 ± 1  218 ± 2
CC[SiH2]C#N >> N#C[SiH]1CC1.[H][H]  410 ± 2  197 ± 2
CC[SiH2]C#N >> N=C1CC[SiH2]1  466 ± 2  130 ± 1
N/C=N/CC1(CF)NN1 >> [NH-]/[NH+]=C(\CF)C/N=C/N  197 ± 3  33 ± 3
N/C=N/CC1(CF)NN1 >> N=CNCC1(CF)NN1  203 ± 3  9 ± 3
N/C=N/CC1(CF)NN1 >> C=NCN.FCC1=NN1  324 ± 3  224 ± 3
COC(C)(CSC)C(C)(C)O >> C=C(C)C(C)(CSC)OC.O  301 ± 3  74 ± 3
COC(C)(CSC)C(C)(C)O >> [CH2-][SH+]CC(C)(OC)C(C)(C)O  401 ± 3  243 ± 3
C#CCC1(N)CO1 >> C#CCC(=N)CO  128 ± 2  -60 ± 2
C#CCC1(N)CO1 >> C#C/C=C(/N)CO  180 ± 2  -59 ± 2
C#CCC1(N)CO1 >> C#CCC(=N)OC  254 ± 2  -67 ± 2
C#CCC1(N)CO1 >> C=C=C.N=C1CO1  269 ± 2  111 ± 2
CCC1OCCN1C >> C/C=C/N(C)CCO  241 ± 2  38 ± 2
CCC1OCCN1C >> C=CN(C)C(O)CC  351 ± 2  11 ± 2
CCC1OCCN1C >> CC/C=N/CCOC  399 ± 2  45 ± 2
CCC1OCCN1C >> C/C=C/OCCNC  402 ± 2  61 ± 2